Computed reactions and their energies (gas phase, no zero-point energy; reactants and products apart; closed-shell steps only; ±0.6 kcal/mol)

product, reaction energy (kcal/mol)

O=CCC1(F)C[NH2+][BH2-]O1
O=C/C=C(\F)C[NH2+][BH2-]O	18.0
O=CCC1(F)[CH-][NH2+][BH2-][OH+]1	66.2  (hydrogen shift)
CC(F)(CC=O)OBN	-32.0

---

C=C=C(P)Cl.F/C=C1\CC1S
C=C(C(=P)Cl)[C@H](F)[C@H]1C[C@H]1S	-51.5  (addition)

---

C/C(S)=C1/C(=O)C=NC1=O
CC(=S)C1=C(O)C=NC1=O	1.8  ([1,5] hydrogen shift)
C=C(S)C1=C(O)N=CC1=O	17.9  ([1,5] hydrogen shift)
CC(=S)C1C(=O)C=NC1=O	9.4
O=C1C=NC(=O)/C1=C\CS	10.2

---

C[C@H]1[C@@H](CF)C[C@@H]1C
C=C1C[C@H](C)[C@H]1C.F	12.2  (loss of hydrogen fluoride)
C/C=C/C.C=CCF	22.5  (retro-[2+2] cycloaddition)
C[C@H]1CC(F)C[C@@H]1C	-22.1
C=CC(C)CCCF	-1.2